Computed reactant, transition state and product (electronic energies, gas phase; from a machine-learned potential, ±0.05 eV)

C=C(C)C#CC(O)=C(C)C → CC1=C=C=C(O)C(C)(C)C1 (ring closure (ring of 6))

22
reactant, positions in Å
C -0.209 3.735 -0.985
C 0.080 2.468 -1.317
C 0.697 2.092 -2.634
C -0.194 1.398 -0.412
C -0.408 0.461 0.326
C -0.679 -0.606 1.233
O -1.567 -0.224 2.209
C -0.117 -1.826 1.133
C -0.391 -2.934 2.105
C 0.831 -2.166 0.026
H -0.003 4.543 -1.671
H -0.653 3.973 -0.030
H 1.653 1.590 -2.481
H 0.049 1.402 -3.174
H 0.860 2.975 -3.247
H -1.751 -0.985 2.766
H -0.959 -3.736 1.628
H -0.938 -2.630 2.998
H 0.550 -3.369 2.446
H 1.811 -2.430 0.432
H 0.472 -3.036 -0.531
H 0.957 -1.342 -0.670

22
transition state, 3.56 eV above the reactant
C 0.105 1.174 0.256
C -0.230 1.325 -1.143
C 0.817 1.339 -2.212
C -1.479 0.760 -1.418
C -2.126 -0.080 -0.703
C -1.601 -0.641 0.459
O -2.371 -0.447 1.563
C -0.150 -0.625 0.588
C 0.403 -0.833 1.984
C 0.629 -1.399 -0.452
H 1.145 1.373 0.509
H -0.578 1.604 0.983
H 1.811 1.189 -1.794
H 0.620 0.568 -2.964
H 0.820 2.296 -2.735
H -1.903 -0.783 2.333
H 0.202 -1.844 2.347
H -0.001 -0.115 2.699
H 1.484 -0.701 1.972
H 1.662 -1.049 -0.488
H 0.640 -2.459 -0.193
H 0.191 -1.299 -1.441

22
product, 1.44 eV relative to the reactant
C 0.415 0.799 -0.039
C -0.096 1.059 -1.474
C 0.679 1.915 -2.413
C -1.303 0.519 -1.551
C -2.042 -0.193 -0.768
C -1.613 -0.730 0.369
O -2.302 -1.590 1.161
C -0.107 -0.484 0.649
C 0.163 -0.366 2.150
C 0.634 -1.703 0.083
H 1.507 0.751 -0.046
H 0.136 1.670 0.568
H 1.651 1.469 -2.635
H 0.143 2.054 -3.348
H 0.869 2.897 -1.975
H -1.840 -1.679 1.998
H -0.056 -1.299 2.678
H -0.423 0.436 2.597
H 1.218 -0.159 2.326
H 1.698 -1.643 0.322
H 0.241 -2.629 0.502
H 0.521 -1.741 -1.000

Bond lengths, start to saddle to product (Å; atoms in order): C1–C8 5.95, 1.85, 1.55